Calculated reaction path (gas phase, electronic energies; from a machine-learned potential, ±0.6 kcal/mol)

CC1(C=N)CCCSC1 → C=CCSC/C(C)=C\N

Start (Å)
C 0.156 -0.566 2.088
C -0.159 -0.451 0.598
C -0.598 -1.807 0.103
N -1.647 -1.995 -0.591
C 1.134 -0.079 -0.165
C 0.821 0.609 -1.487
C 0.369 2.057 -1.276
S -0.600 2.269 0.252
C -1.258 0.592 0.351
H -0.710 -0.922 2.648
H 0.984 -1.258 2.258
H 0.443 0.411 2.474
H 0.080 -2.624 0.377
H -1.743 -2.980 -0.831
H 1.728 -0.983 -0.327
H 1.732 0.587 0.460
H 0.042 0.049 -2.008
H 1.697 0.610 -2.138
H -0.212 2.408 -2.128
H 1.233 2.711 -1.165
H -1.810 0.361 -0.556
H -1.975 0.588 1.171

Saddle point (Å), 56 kcal/mol above the start
C 0.177 -0.688 2.229
C -0.264 -0.492 0.800
C -0.548 -1.645 0.038
N -0.956 -1.428 -1.231
C 1.261 0.039 -0.133
C 0.879 0.552 -1.391
C 0.162 1.881 -1.425
S -0.527 2.294 0.205
C -1.238 0.676 0.600
H -0.672 -0.937 2.868
H 0.916 -1.486 2.310
H 0.625 0.229 2.615
H -0.146 -2.609 0.332
H -0.848 -2.236 -1.831
H 1.917 -0.825 -0.136
H 1.518 0.754 0.643
H -0.356 -0.562 -1.607
H 1.381 0.225 -2.293
H -0.652 1.882 -2.154
H 0.826 2.712 -1.678
H -1.955 0.423 -0.180
H -1.792 0.834 1.525

Product (Å), 21 kcal/mol from the start
C -0.291 -0.673 2.409
C -0.796 -0.589 1.002
C -0.712 -1.635 0.171
N -1.154 -1.683 -1.157
C 2.174 0.193 -0.538
C 1.499 0.801 -1.509
C 0.364 1.770 -1.336
S -0.222 2.093 0.341
C -1.395 0.718 0.588
H -1.091 -0.489 3.129
H 0.136 -1.653 2.619
H 0.480 0.079 2.590
H -0.310 -2.571 0.539
H -0.697 -2.401 -1.694
H 2.991 -0.473 -0.768
H 1.923 0.353 0.501
H -1.087 -0.804 -1.645
H 1.782 0.622 -2.542
H -0.495 1.468 -1.941
H 0.665 2.745 -1.724
H -2.006 0.632 -0.311
H -2.049 1.087 1.381

Bond lengths, start to saddle to product (Å; atoms in order): C2–C5 1.55, 1.87, 3.43; C6–H17 1.09, 1.68, 3.05; N4–H17 3.01, 1.12, 1.01